Calculated reactions, lowest barriers found (gas phase, no zero-point energy; reactants and products apart; closed-shell steps only)

{"reactant": "COC1=C(S)OCC1", "reactions_kcal_mol": [{"product": "COC(=C=S)CCO", "reaction_energy": 13.4, "barrier": 41.0, "error": 0.6}, {"product": "COC1(C(=O)S)CC1", "reaction_energy": -8.0, "barrier": 47.5, "error": 2.1, "type": "[1,3] shift of a group"}, {"product": "COC1CCOC1=S", "reaction_energy": -15.9, "barrier": 63.8, "error": 0.6}, {"product": "COC1=C(S)[OH+]C[CH-]1", "reaction_energy": 63.8, "barrier": 77.1, "error": 0.6, "type": "hydrogen shift"}]}

{"reactant": "N[SiH](N)C(F)Cl", "reactions_kcal_mol": [{"product": "N[Si](N)(F)CCl", "reaction_energy": -62.6, "barrier": 37.9, "error": 0.4}, {"product": "N=[Si](N)C(F)Cl.[H][H]", "reaction_energy": 54.6, "barrier": 74.6, "error": 0.4, "type": "loss of hydrogen"}, {"product": "Cl.N[Si](N)=CF", "reaction_energy": 46.4, "barrier": 79.0, "error": 2.1, "type": "loss of hydrogen chloride"}, {"product": "F.N[Si](N)=CCl", "reaction_energy": 31.6, "barrier": 82.7, "error": 0.4, "type": "loss of hydrogen fluoride"}, {"product": "N[Si](N)=C(F)Cl.[H][H]", "reaction_energy": 64.2, "barrier": 85.9, "error": 0.4, "type": "loss of hydrogen"}]}

{"reactant": "C#C/C(C)=N/O.FCC1(S)CC1", "reactions_kcal_mol": [{"product": "CC(=C=CC(F)C1(S)CC1)NO", "reaction_energy": -13.5, "barrier": 73.8, "error": 0.9, "type": "addition"}]}